Loss of propene, calculated (gas phase, electronic energies; products apart; closed-shell steps only)

(reaction energy; eV)
C/C=C(/NCCl)SCCC → C=CC.CCC(=S)NCCl: 0.41 ± 0.03
CCCBO → BO.C=CC: 1.44 ± 0.02
CCCOC(=O)C=C=O → C=CC.O=C=CC(=O)O: 0.68 ± 0.02
CC(C)O/N=C/O → C=CC.O=NCO: 1.68 ± 0.02
CC(C)C1(Cl)OC(F)=CC1=O → C=CC.Oc1cc(F)oc1Cl: 1.81 ± 0.03
CC(C)N(C#N)C(C)CN → C=CC.CC(CN)NC#N: 0.81 ± 0.03